Computed reactions, easiest found (gas phase, electronic energies; relative to separate molecules; from a machine-learned potential)

C/C(C#N)=C/N.FC1=CN=CC1

| product | barrier (kJ/mol) | reaction energy (kJ/mol) |
|---|---|---|
| C/C(C#N)=C/N[C@@H]1C[C@@H](F)C=N1 | 183 ± 4 | -86 ± 4 |
| C[C@@]1(C=N)C(=N)[C@@]2(F)C=N[C@@H]1C2 | 203 ± 9 | -42 ± 4 |